Easiest reactions found, calculated (gas phase, no zero-point energy; products apart; closed-shell steps only)

{
  "reactant": "C=C(C)[C@@H](C)O[C@](O)(S)Br",
  "reactions_kj_mol": [
    {
      "product": "Br.C=C(C)C(C)OC(=O)S",
      "reaction_energy": -46,
      "barrier": 44,
      "error": 3,
      "type": "loss of hydrogen bromide"
    },
    {
      "product": "Br.C=C(C)C(C)OC(O)=S",
      "reaction_energy": -9,
      "barrier": 58,
      "error": 3,
      "type": "loss of hydrogen bromide"
    },
    {
      "product": "C=C(C)C(C)OC(=O)Br.S",
      "reaction_energy": -27,
      "barrier": 162,
      "error": 3,
      "type": "loss of hydrogen sulfide"
    },
    {
      "product": "C=C(C)C(C)O.O=C(S)Br",
      "reaction_energy": -1,
      "barrier": 172,
      "error": 3
    },
    {
      "product": "C[C@H]1O[C@](S)(Br)OC1(C)C",
      "reaction_energy": -69,
      "barrier": 176,
      "error": 3
    },
    {
      "product": "C=C(C)C(C)OC(=S)Br.O",
      "reaction_energy": 16,
      "barrier": 176,
      "error": 3,
      "type": "loss of water"
    }
  ]
}


{
  "reactant": "COC1=CNNC(=O)O1",
  "reactions_kj_mol": [
    {
      "product": "COC(=O)C=N.N=C=O",
      "reaction_energy": -113,
      "barrier": 140,
      "error": 3,
      "type": "retro-[4+2] cycloaddition"
    },
    {
      "product": "COC1=CNN=C(O)O1",
      "reaction_energy": 54,
      "barrier": 214,
      "error": 3,
      "type": "[1,3] hydrogen shift"
    },
    {
      "product": "COC(=O)CNN=C=O",
      "reaction_energy": -45,
      "barrier": 249,
      "error": 3
    },
    {
      "product": "COC(=O)NNC=C=O",
      "reaction_energy": 7,
      "barrier": 284,
      "error": 3
    }
  ]
}


{
  "reactant": "O=C(F)C#CC1CN1",
  "reactions_kj_mol": [
    {
      "product": "C=[NH+]C=C=C=C([O-])F",
      "reaction_energy": 34,
      "barrier": 170,
      "error": 2,
      "type": "ring opening"
    },
    {
      "product": "OC(F)=C=C=C1CN1",
      "reaction_energy": 167,
      "barrier": 309,
      "error": 2,
      "type": "[1,5] hydrogen shift"
    },
    {
      "product": "F.O=C=C=C=C1CN1",
      "reaction_energy": 180,
      "barrier": 315,
      "error": 2,
      "type": "loss of hydrogen fluoride"
    },
    {
      "product": "O=C(F)/C=C1/[C@H]2N[C@@H]12",
      "reaction_energy": 46,
      "barrier": 352,
      "error": 9
    },
    {
      "product": "O=C(F)/C=C1\\C2CN12",
      "reaction_energy": 6,
      "barrier": 367,
      "error": 3
    }
  ]
}


{
  "reactant": "CC1=CC(=C=O)C(O)S1",
  "reactions_kj_mol": [
    {
      "product": "C/C(S)=C/C(=C=O)C=O",
      "reaction_energy": 16,
      "barrier": 148,
      "error": 3
    },
    {
      "product": "C/C(=C/C=C=O)SC=O",
      "reaction_energy": 21,
      "barrier": 245,
      "error": 3
    },
    {
      "product": "CC(C=C=C=O)SC=O",
      "reaction_energy": 102,
      "barrier": 258,
      "error": 3
    }
  ]
}


{
  "reactant": "Cl[C@@]12C[C@@H]1NO2",
  "reactions_kj_mol": [
    {
      "product": "N=CCC(=O)Cl",
      "reaction_energy": -347,
      "barrier": 111,
      "error": 2
    },
    {
      "product": "C=C(Cl)/C=[NH+]\\[O-]",
      "reaction_energy": -106,
      "barrier": 164,
      "error": 2
    },
    {
      "product": "C=C1ONC1Cl",
      "reaction_energy": -77,
      "barrier": 167,
      "error": 2
    },
    {
      "product": "O=C(Cl)C1CN1",
      "reaction_energy": -287,
      "barrier": 199,
      "error": 9
    }
  ]
}


{
  "reactant": "CO[C@@H]1C(=S)ON=C[C@@H]1C",
  "reactions_kj_mol": [
    {
      "product": "C=O.CC1C=NOC(S)=C1",
      "reaction_energy": 71,
      "barrier": 208,
      "error": 3,
      "type": "loss of formaldehyde"
    },
    {
      "product": "CO[C@@H]1C(=S)OC(=N)[C@@H]1C",
      "reaction_energy": -169,
      "barrier": 240,
      "error": 3
    },
    {
      "product": "CO[C@H](C(=O)S)[C@]1(C)C=N1",
      "reaction_energy": -13,
      "barrier": 331,
      "error": 9
    },
    {
      "product": "C/C=C/N=O.COC=C=S",
      "reaction_energy": 255,
      "barrier": 344,
      "error": 3,
      "type": "retro-[4+2] cycloaddition"
    }
  ]
}


{
  "reactant": "CCC1CN=CCN1",
  "reactions_kj_mol": [
    {
      "product": "CCC1C=N[CH-]C[NH2+]1",
      "reaction_energy": 229,
      "barrier": 286,
      "error": 2,
      "type": "hydrogen shift"
    },
    {
      "product": "C=NCC/N=C/CC",
      "reaction_energy": 61,
      "barrier": 307,
      "error": 3
    },
    {
      "product": "C=NCCN/C=C/C",
      "reaction_energy": 75,
      "barrier": 319,
      "error": 2
    },
    {
      "product": "CC[C@@H]1CN[C@H]2CN12",
      "reaction_energy": 69,
      "barrier": 394,
      "error": 2
    },
    {
      "product": "C1=NCC=NC1.CC",
      "reaction_energy": 67,
      "barrier": 436,
      "error": 2,
      "type": "loss of ethane"
    },
    {
      "product": "CC/C=N/C/C=N\\C",
      "reaction_energy": 69,
      "barrier": 452,
      "error": 2
    },
    {
      "product": "C=NCC(CC)N=C",
      "reaction_energy": 72,
      "barrier": 485,
      "error": 2
    }
  ]
}


{
  "reactant": "Cc1ncc[nH]1",
  "reactions_kj_mol": [
    {
      "product": "CC1N=CC=N1",
      "reaction_energy": 75,
      "barrier": 214,
      "error": 2,
      "type": "[1,5] hydrogen shift"
    },
    {
      "product": "CC1=NCC=N1",
      "reaction_energy": 60,
      "barrier": 215,
      "error": 2,
      "type": "[1,5] hydrogen shift"
    },
    {
      "product": "C=C1NC=CN1",
      "reaction_energy": 117,
      "barrier": 315,
      "error": 2,
      "type": "[1,3] hydrogen shift"
    },
    {
      "product": "C=C1N=CCN1",
      "reaction_energy": 109,
      "barrier": 395,
      "error": 2,
      "type": "[1,5] hydrogen shift"
    }
  ]
}